Calculated reactions, lowest barriers found (electronic energies, gas phase; products apart; closed-shell steps only)

reactant: CC[SiH2]NC(C)CN
product: CC[Si@@H]1NC[C@H](C)N1.[H][H]
barrier: 45 ± 1 kcal/mol
reaction energy: -2 ± 1 kcal/mol

reactant: CC[SiH2]NC(C)CN
product: C=C.CC(CN)N[SiH3]
barrier: 73 ± 1 kcal/mol
reaction energy: 34 ± 1 kcal/mol

reactant: CC[SiH2]NC(C)CN
product: C=C(C)N[SiH2]CC.N
barrier: 73 ± 1 kcal/mol
reaction energy: 8 ± 1 kcal/mol

reactant: CC[SiH2]NC(C)CN
product: C=CCN.CC[SiH2]N
barrier: 76 ± 1 kcal/mol
reaction energy: 20 ± 1 kcal/mol

reactant: CC[SiH2]NC(C)CN
product: C/C=N\[SiH2]CC.CN
barrier: 82 ± 2 kcal/mol
reaction energy: 25 ± 1 kcal/mol

reactant: CC[SiH2]NC(C)CN
product: C=N.CCN[SiH2]CC
barrier: 106 ± 1 kcal/mol
reaction energy: 25 ± 1 kcal/mol

reactant: C/C(O)=C(/C)C(C)CCl
product: CC(=O)[C@@H](C)[C@@H](C)CCl
barrier: 61 ± 1 kcal/mol
reaction energy: -12 ± 1 kcal/mol

reactant: C/C(O)=C(/C)C(C)CCl
product: C.CC(=C=O)C(C)CCl
barrier: 93 ± 1 kcal/mol
reaction energy: 17 ± 1 kcal/mol

reactant: CC(N)(F)C=C=O
product: C/C(N)=C\C(=O)F
barrier: 23 ± 1 kcal/mol
reaction energy: -21 ± 1 kcal/mol

reactant: CC(N)(F)C=C=O
product: CC(=N)C=C=O.F
barrier: 39 ± 1 kcal/mol
reaction energy: 11 ± 1 kcal/mol

reactant: CC(N)(F)C=C=O
product: C/C(F)=C\C(N)=O
barrier: 40 ± 1 kcal/mol
reaction energy: -15 ± 1 kcal/mol

reactant: CC(N)(F)C=C=O
product: CC(N)=C=C=O.F
barrier: 43 ± 1 kcal/mol
reaction energy: 18 ± 1 kcal/mol

reactant: CC(N)(F)C=C=O
product: CC1(F)CC(=O)N1
barrier: 70 ± 1 kcal/mol
reaction energy: -14 ± 1 kcal/mol